Calculated barriers for different R in [R]CO with acetic acid (addition) (gas phase, electronic energies; relative to separate molecules; lowest routes found)

R = trifluoromethyl: CC(=O)O.OCC(F)(F)F → CC(O)(O)OCC(F)(F)F

| R | barrier (eV) | reaction energy (eV) |
|---|---|---|
| fluoro | 1.51 ± 0.02 | -0.06 ± 0.02 |
| tert-butyl | 1.59 ± 0.02 | 0.00 ± 0.02 |
| silyl | 1.60 ± 0.02 | -0.04 ± 0.02 |
| H | 1.61 ± 0.01 | 0.01 ± 0.01 |
| trifluoromethyl | 1.63 ± 0.03 | 0.08 ± 0.03 |
| bromo | 1.65 ± 0.02 | 0.08 ± 0.02 |
| amino | 1.70 ± 0.02 | 0.05 ± 0.02 |
| oxiranyl | 1.74 ± 0.02 | 0.13 ± 0.02 |
| difluoromethyl | 1.74 ± 0.03 | 0.08 ± 0.03 |
| methoxycarbonyl | 1.85 ± 0.02 | 0.17 ± 0.02 |